Calculated barriers (gas phase, electronic energies; relative to separate molecules; closed-shell steps only; from a machine-learned potential)

**C=CNC(=C=CS)/C=C/C**
- C/C=C/C1=[NH+][CH-]C/C1=C\S: Ea = 98 ± 3 kJ/mol
- C=CNC(/C=C/C)=C/C=S: Ea = 156 ± 3 kJ/mol
- C/C=C/C1=[NH+][CH-]C/C1=C/S: Ea = 226 ± 9 kJ/mol
- C/C=C/C#CCS.C=C=N: Ea = 284 ± 3 kJ/mol
- C/C=C/C1=NCC/C1=C\S: Ea = 309 ± 3 kJ/mol

**C[C@@H]1C[C@@]1(S)N=C=O**
- CC1CC1=S.N=C=O: Ea = 228 ± 2 kJ/mol
- CCCC(=S)N=C=O: Ea = 235 ± 2 kJ/mol
- CC(C)C(=S)N=C=O: Ea = 239 ± 2 kJ/mol

**C/C=C(/NC)C(O)F**
- CC/C(C=O)=N\C.F: Ea = 164 ± 2 kJ/mol
- C/C=C(\C=O)NC.F: Ea = 175 ± 2 kJ/mol
- CN/C(=C\O)C(C)F: Ea = 241 ± 2 kJ/mol
- CC/C(=N/C)C(O)F: Ea = 286 ± 2 kJ/mol
- C=C/C(=C/F)NC.O: Ea = 335 ± 2 kJ/mol
- C=C/C(=C\F)NC.O: Ea = 338 ± 2 kJ/mol
- CN/C(=C\F)C(C)O: Ea = 343 ± 2 kJ/mol

**C=C(C)C(=N)S.C=CCCCF**
- CC(C)(C/C=C\CCF)C(=N)S: Ea = 153 ± 4 kJ/mol
- C=C(CCCF)C/C(C)=C(\N)S: Ea = 174 ± 4 kJ/mol
- C=C(C)C(=N)SCCCCCF: Ea = 213 ± 4 kJ/mol

**CC12C=C(O)CC1=CO2**
- CC1=C(C=O)CC(O)=C1: Ea = 51 ± 2 kJ/mol

**FC(F)CCC(Cl)Cl**
- Cl.FC(F)C/C=C/Cl: Ea = 254 ± 2 kJ/mol
- F.F/C=C/CC(Cl)Cl: Ea = 289 ± 2 kJ/mol
- F.F/C=C\CC(Cl)Cl: Ea = 291 ± 2 kJ/mol
- FC(F)CC(Cl)CCl: Ea = 356 ± 2 kJ/mol
- C=CCl.FC(F)CCl: Ea = 437 ± 2 kJ/mol

**CC(N=N)C(C)(C)C**
- C/C=N/N.C=C(C)C: Ea = 211 ± 2 kJ/mol
- CC(=[N+]=[N-])C(C)(C)C.[H][H]: Ea = 227 ± 2 kJ/mol
- C/C=N\N.C=C(C)C: Ea = 259 ± 2 kJ/mol
- C/C(=[NH+]\[NH-])C(C)(C)C: Ea = 265 ± 2 kJ/mol
- C/C(=N\N)C(C)(C)C: Ea = 291 ± 2 kJ/mol
- C.CC(C)(C)C=[N+]=[N-]: Ea = 298 ± 2 kJ/mol

**C=C(N)N(O)C1=CCC1**
- C=C(N)/N=C1/CCC1O: Ea = 189 ± 9 kJ/mol
- C=C([NH-])[NH+](O)C1=CCC1: Ea = 213 ± 3 kJ/mol
- CC(=N)N(O)C1=CCC1: Ea = 235 ± 3 kJ/mol
- C=C=N.ON=C1CCC1: Ea = 236 ± 3 kJ/mol

**O=C=C(Br)C1NS1**
- O=C=C(Br)/C=[NH+]/[S-]: Ea = 91 ± 2 kJ/mol
- O=C1N[C@@H]2S[C@]12Br: Ea = 159 ± 9 kJ/mol
- N=C(S)C(Br)=C=O: Ea = 198 ± 9 kJ/mol
- [O-]C#CC1N[S+]1Br: Ea = 249 ± 9 kJ/mol
- O=C/C(Br)=C1/NS1: Ea = 265 ± 2 kJ/mol
- O=C=C1SC1NBr: Ea = 281 ± 3 kJ/mol

**C=N/C(F)=C/[C@@H](C)[C@H](P)Br**
- C[C@@H]([C@H](P)Br)[C@@H]1CN=C1F: Ea = 155 ± 3 kJ/mol
- Br.C=N/C(F)=C/C(C)C=P: Ea = 209 ± 3 kJ/mol
- C=N[C@@H](F)[C@H]1P[C@H](Br)[C@@H]1C: Ea = 326 ± 3 kJ/mol
- C/N=C(F)/C=C(/C)C(P)Br: Ea = 337 ± 3 kJ/mol

**CO/C=N\C(Cl)=C(C)C**
- CC(C)(C)/C(Cl)=N/C=O: Ea = 255 ± 3 kJ/mol
- CC(C)=C=NC=O.CCl: Ea = 310 ± 3 kJ/mol

**C=C(CC([O-])CCO)c1cccs1**
- [CH-]=C(CC(O)CCO)c1cccs1: Ea = 125 ± 4 kJ/mol
- C=C(CC(O)[CH-]CO)c1cccs1: Ea = 201 ± 4 kJ/mol